Addition: 4 computed examples (gas phase, no zero-point energy; relative to the pair in contact)

barrier, reaction energy in kcal/mol
C#Cc1ccncc1.C=[N+]([O-])[O-]>>O=[N+]([O-])CC=C=C1C=C[N-]C=C1  10.5 ± 0.9  -11.1 ± 0.8
C#Cc1ccncc1.C=[N+]([O-])[O-]>>[CH2-][N+](=O)OC=C=C1C=C[N-]C=C1  18.5 ± 0.9  14.3 ± 0.9
C=[N+]([O-])O.O=CC=[N+]([O-])[O-]>>O=CC(CN(O)O)=[N+]([O-])[O-]  28.3 ± 0.7  -11.2 ± 0.7
C#Cc1ccncc1.C=[N+]([O-])[O-]>>C#Cc1cc[n+](CN([O-])[O-])cc1  31.7 ± 0.8  24.1 ± 2.2